Calculated reactions (gas phase, no zero-point energy; machine-learned potential)

**C=C1N=NC(C)=N1**
→ CC1=NN2CC2=N1: barrier 179 ± 2 kJ/mol
→ CC1=NN=C2CN12: barrier 204 ± 2 kJ/mol
→ C=c1nnc(=C)[nH]1: barrier 340 ± 2 kJ/mol
→ [C-]#[N+]C(=C)/N=N\C: barrier 406 ± 2 kJ/mol
→ C#C/N=C(/C)N=N: barrier 442 ± 3 kJ/mol
**CCC[C@H](CN)O[C@@H]1CO1**
→ CCCC(CN)OCC=O: barrier 214 ± 3 kJ/mol
→ CCCC(CN)OC(C)=O: barrier 262 ± 9 kJ/mol
**CC1=C(/C(F)=N/S)CN1**
→ C=C(C(C)=N)/C(F)=N/S: barrier 126 ± 3 kJ/mol
→ C=C1NC/C1=C(\F)NS: barrier 168 ± 3 kJ/mol